Loss of hydrogen, calculated barrier and reaction energy (gas phase, no zero-point energy; products apart; closed-shell steps only; machine-learned potential)

barrier, reaction energy in eV
CC1=NC2=[O+][BH2-]CC2NC1 → CC1=N[C@@]23OBC[C@@H]2N3C1.[H][H]: 1.49 ± 0.03, 0.59 ± 0.03
C=C(O)N(C[SiH3])[SiH2]C → C=C1O[SiH2]CN1[SiH2]C.[H][H]: 1.92 ± 0.03, -0.42 ± 0.02
C/C(S)=C(/C)Cl → C=C(Cl)C(C)=S.[H][H]: 2.49 ± 0.02, 1.55 ± 0.02
C/C(S)=C(/CCl)NCS → CC(=S)/C(=C\Cl)NCS.[H][H]: 2.77 ± 0.03, 1.48 ± 0.03
CC/C(=C/NC)COPO → CCC(/C=N/C)=C\OPO.[H][H]: 2.80 ± 0.03, 1.13 ± 0.03
OC(O)C1C=C1S → OC(O)C1=CC1=S.[H][H]: 2.86 ± 0.02, 1.22 ± 0.02
CO/C(C)=C(/N)C(C)Cl → C=C(OC)C(=N)C(C)Cl.[H][H]: 2.98 ± 0.03, 1.28 ± 0.03
CN/C(C=O)=C(\C)Cl → C=C(Cl)/C(C=O)=N/C.[H][H]: 3.08 ± 0.02, 1.81 ± 0.02
CC1=CC(Br)NN1 → Cc1cc(Br)[nH]n1.[H][H]: 3.21 ± 0.02, 0.29 ± 0.02
CC(F)BN → CC(F)B=N.[H][H]: 3.53 ± 0.02, 1.87 ± 0.02
C/C(S)=C(/C)Cl → C=C(S)C(=C)Cl.[H][H]: 3.88 ± 0.02, 1.69 ± 0.02
CCC(C)(F)CP → CC1(F)CCPC1.[H][H]: 4.25 ± 0.09, 0.60 ± 0.02